Calculated barriers (gas phase, no zero-point energy; relative to separate molecules; closed-shell steps only)

Reactions of CC=C=C1[C@@H]2C[C@]12O
1. C/C=C/C1=CCC1=O; activation energy 17.7 ± 0.3 kcal/mol
2. CC#CC1=CCC1O; activation energy 46.2 ± 0.3 kcal/mol
3. CC#CC1=C(O)CC1; activation energy 46.8 ± 0.3 kcal/mol

Reactions of CC(O)C1=C(N=O)CC1
1. C=C(N=O)C(=C)C(C)O; activation energy 36.1 ± 0.7 kcal/mol  (ring opening)
2. CO/N=C1/CC/C1=C/O; activation energy 58.1 ± 0.6 kcal/mol  ([1,5] shift of a group)
3. C[C@@H](O)[C@@]12C[C@@H]1/C2=N\O; activation energy 65.6 ± 2.1 kcal/mol
4. CC(O)C1=CC/C1=N\O; activation energy 66.9 ± 0.7 kcal/mol  ([1,5] hydrogen shift)
5. C=CC1=C(N=O)CC1.O; activation energy 70.0 ± 0.6 kcal/mol  (loss of water)
6. O[C@@H]1CON=C2CC[C@@H]21; activation energy 71.3 ± 2.1 kcal/mol

Reactions of C=COC(C)(C)CN
1. CC(C)=CN.CC=O; activation energy 45.9 ± 0.6 kcal/mol  (loss of acetaldehyde)
2. C=C(C)CN.CC=O; activation energy 46.4 ± 0.6 kcal/mol  (loss of acetaldehyde)
3. C=CO.CC(C)=CN; activation energy 63.3 ± 0.6 kcal/mol
4. C=C(C)CN.C=CO; activation energy 64.6 ± 0.6 kcal/mol
5. C[C@@H]1OC(C)(C)[C@H]1N; activation energy 91.0 ± 0.6 kcal/mol
6. C[C@@H]1C[C@@](C)(CN)O1; activation energy 96.9 ± 0.6 kcal/mol
7. C=COC(C)C.C=N; activation energy 107.4 ± 0.6 kcal/mol

Reactions of CC[C@@H](N)N(C)[C@@H](F)OC
1. CCC=N.CNC(F)OC; activation energy 59.6 ± 0.7 kcal/mol
2. CC.COC(F)N(C)C=N; activation energy 104.5 ± 0.7 kcal/mol  (loss of ethane)

Reactions of CSCON=S.FC1=CONC1
1. CSCONSC1ONC=C1F; activation energy 19.7 ± 0.9 kcal/mol  (addition)

Reactions of CC[C@@](O)(F)S[C@@](C)(F)Cl
1. CCC(=O)SC(C)(F)Cl.F; activation energy 40.0 ± 0.7 kcal/mol  (loss of hydrogen fluoride)
2. CC(F)(S)Cl.CCC(=O)F; activation energy 42.2 ± 0.7 kcal/mol
3. CC.CC(F)(Cl)SC(=O)F; activation energy 89.9 ± 0.7 kcal/mol  (loss of ethane)

Reactions of ClC#CB1CCCS1
1. ClC#C[BH-]1CCC=[S+]1; activation energy 67.6 ± 0.6 kcal/mol  (hydrogen shift)
2. C=CCB(S)C#CCl; activation energy 78.9 ± 0.6 kcal/mol
3. ClC=C=[B-]1CCC=[S+]1; activation energy 80.4 ± 0.6 kcal/mol  ([1,5] hydrogen shift)
4. C=CB(C#CCl)SC; activation energy 107.6 ± 0.6 kcal/mol

Reactions of CC/C(C)=C(/C)C(C)OC
1. C/C=C(/C)C(C)CC.C=O; activation energy 55.8 ± 0.5 kcal/mol  (loss of formaldehyde)
2. CC[C@@]1(C)[C@@H](C)[C@]1(C)OC; activation energy 80.1 ± 0.4 kcal/mol
3. C/C=C(C)\C(C)=C/C.CO; activation energy 88.3 ± 0.4 kcal/mol  (loss of methanol)
4. C/C(=C(\C)C(C)O)C(C)C; activation energy 104.7 ± 2.0 kcal/mol

Reactions of CC1=CC1[SiH3].NCC(N)O
1. C[C-]1C[C@@H]1[SiH2][NH2+]C[C@@H](N)O; activation energy 36.7 ± 0.7 kcal/mol  (addition)
2. C[C@@]1([C@](N)(O)CN)C[C@@H]1[SiH3]; activation energy 71.7 ± 0.7 kcal/mol  (addition)

Reactions of CCC(N)(N)CF
1. CCC(=N)CF.N; activation energy 60.6 ± 0.5 kcal/mol  (loss of ammonia)
2. CCC(N)([NH3+])[CH-]F; activation energy 71.1 ± 0.5 kcal/mol  ([1,3] hydrogen shift)
3. CCC(=N)N.CF; activation energy 82.1 ± 0.5 kcal/mol  (loss of fluoromethane)
4. CC1CC1(N)N.F; activation energy 92.5 ± 0.5 kcal/mol  (loss of hydrogen fluoride)
5. F.NC1(N)CCC1; activation energy 93.9 ± 0.5 kcal/mol  (loss of hydrogen fluoride)
6. CC.N=C(N)CF; activation energy 95.0 ± 0.5 kcal/mol  (loss of ethane)

Reactions of CC=C=C(C)C(=S)NCCC
1. CC=C=C(C)/C(S)=N\CCC; activation energy 47.2 ± 0.8 kcal/mol  ([1,3] hydrogen shift)
2. C#C/C(C)=C(/NCCC)SC; activation energy 85.7 ± 2.1 kcal/mol  ([1,5] shift of a group)

Reactions of CCCCSC(C)NC
1. C/C=N\C.CCCCS; activation energy 47.0 ± 0.6 kcal/mol
2. C=CNC.CCCCS; activation energy 49.1 ± 0.7 kcal/mol
3. C=CSCCCC.CN; activation energy 73.0 ± 0.6 kcal/mol  (loss of methylamine)
4. CCCCSCCNC; activation energy 81.3 ± 0.6 kcal/mol